Lowest calculated barriers found (gas phase, no zero-point energy; reactants and products apart; closed-shell steps only; from a machine-learned potential)

# C[C@]1(F)O[C@@H]1Br
1. CC(F)(Br)C=O; barrier 34.7 ± 0.5 kcal/mol, ΔE -14.3 ± 0.4 kcal/mol
2. CC(=O)C(F)Br; barrier 54.1 ± 0.4 kcal/mol, ΔE -16.1 ± 0.4 kcal/mol
3. C=C1OC1Br.F; barrier 68.7 ± 0.4 kcal/mol, ΔE +29.8 ± 0.4 kcal/mol  (loss of hydrogen fluoride)


# CNCSCF.FC1N=CCN1
1. CNCS[C@H]1CN[C@H](F)N1CF; barrier 68.6 ± 0.8 kcal/mol, ΔE -19.8 ± 0.9 kcal/mol


# CN(C)C.FCCN=C=S
1. CS/C(=N/CCF)N(C)C; barrier 62.9 ± 0.7 kcal/mol, ΔE -9.7 ± 0.7 kcal/mol
2. CCN=C=S.CN(C)CF; barrier 75.2 ± 0.7 kcal/mol, ΔE -9.7 ± 0.7 kcal/mol


# O=C(O)CN=C=S.Oc1ccccc1
1. O=C(O)CN1C(=S)[C@@H]2C=C[C@@]1(O)C=C2; barrier 33.4 ± 1.0 kcal/mol, ΔE +11.1 ± 1.0 kcal/mol  ([4+2] cycloaddition)
2. O=C(CN=C=S)OC1C=C(O)C=CC1; barrier 41.8 ± 1.0 kcal/mol, ΔE +15.3 ± 1.0 kcal/mol  (addition)